Calculated reaction energies (electronic energies, gas phase; relative to separate molecules; ±0.7 kcal/mol)

Start: C=NSC=O.S=CC1NS1
→ O=CSN1CSC(C=S)N1: ΔE = -21 kcal/mol